Isomers, calculated energies in kJ/mol (gas phase, electronic energies; best shapes found)

isomer,energy
N=C(Cl)C(=S)NSC=O,0
N=CSNC(=S)C(=O)Cl,6 ± 3
S=C1NS[C@H]2N[C@]1(Cl)O2,104 ± 3
SC1=NS[C@H]2N[C@]1(Cl)O2,107 ± 3

isomer,energy
O=C=CC(F)(F)C=S,0
O=C=C=C(F)C(F)S,62 ± 2
O=C=C=CC(F)(F)S,69 ± 2
O=C(S)C1=CC1(F)F,83 ± 2
O=C=C1C(S)C1(F)F,93 ± 2
O=C(F)C1=C(F)C1S,111 ± 2
OC#CC(F)(F)C=S,146 ± 2

isomer,energy
C=C(N)C(/C=C\N)=N\[SiH3],0
N=C/C=C1\C(N)CN1[SiH3],68 ± 3
N/C=C\C1=C(N)CN1[SiH3],89 ± 3
N=C1CN([SiH3])/C1=C/CN,90 ± 3
N/C=C\[C-]1C(N)C[N+]1=[SiH2],160 ± 3

isomer,energy
COP(=O)(CCN)OC,0
COP(O)(=CCN)OC,149 ± 3
COP1(O)(OC)CC1N,267 ± 3
CO[PH]1(OC)OC1CN,280 ± 3

isomer,energy
O=C1CSOC1(F)NCS,0
OC1=CSOC1(F)NCS,25 ± 3
O[C@]12CSO[C@@]1(F)N2CS,118 ± 3
OC12CSOC1(F)[NH+]2C[S-],221 ± 3

isomer,energy
NC1=CC(=O)NCC1S,0
N=C(C=C=O)C(S)CN,159 ± 3
NCC(S)C(N)=C=C=O,178 ± 3
NCC1SC(O)=C=C1N,221 ± 3
NC/C(S)=C(/N)C#CO,285 ± 3

isomer,energy
CCN1SC[C@H](S)[C@H]1Br,0
CCN(S)C(Br)C(C)=S,51 ± 3
C=C(S)C(Br)N(S)CC,60 ± 3
CCN([S-])C(Br)C(C)=[SH+],167 ± 9

isomer,energy
CC1CNC(O)=C=C(Cl)C1=S,0
C=NC(O)=C=C(Cl)/C(S)=C\C,63 ± 3
CC1C[N-]C(O)=C=C(Cl)C1=[SH+],104 ± 3

isomer,energy
FC(F)(F)OC1CCCC1,0
C=CCCCOC(F)(F)F,72 ± 3
C[C@H]1CC[C@H]1OC(F)(F)F,73 ± 3

isomer,energy
Cc1nc[nH]n1,0
CC1N=CN=N1,126 ± 2
C=N/C=N\C=N,152 ± 2
C1=NC2CN2N1,213 ± 2